Calculated reactions, lowest barriers found (electronic energies, gas phase; products apart; from a machine-learned potential)

# C#CCC(=S)CSC

| product | barrier (kcal/mol) | reaction energy (kcal/mol) | kind |
|---|---|---|---|
| C#CCC(=C)S.C=S | 41.5 ± 0.6 | 30.2 ± 0.6 |  |
| CSCC1C=C=CS1 | 49.8 ± 0.6 | 27.5 ± 2.1 |  |
| C#CC/C(S)=C\SC | 56.9 ± 0.6 | 2.6 ± 0.6 | [1,3] hydrogen shift |
| C#C/C=C(\S)CSC | 63.0 ± 0.6 | -2.5 ± 0.6 | [1,3] hydrogen shift |

# O=NC1BO1

| product | barrier (kcal/mol) | reaction energy (kcal/mol) | kind |
|---|---|---|---|
| B=O.C#[N+][O-] | 21.9 ± 2.0 | -19.5 ± 0.3 | retro-[2+1] cycloaddition |
| O/N=C1\BO1 | 54.9 ± 0.4 | -6.4 ± 0.3 | [1,3] hydrogen shift |

# CCN(CC)SCC=N

| product | barrier (kcal/mol) | reaction energy (kcal/mol) | kind |
|---|---|---|---|
| CCNCC.N=CC=S | 42.8 ± 0.6 | 13.1 ± 0.6 |  |
| C=C.CCNSCC=N | 74.4 ± 0.6 | 18.8 ± 0.6 | loss of ethylene |
| CCN1SC[C@H](N)[C@H]1C | 82.5 ± 0.6 | -12.9 ± 0.6 |  |
| C#N.CCN(CC)SC | 102.4 ± 0.6 | 8.6 ± 0.6 | loss of hydrogen cyanide |

# COC(=O)SNS

| product | barrier (kcal/mol) | reaction energy (kcal/mol) | kind |
|---|---|---|---|
| COC(O)=S.N=S | 44.8 ± 0.5 | 34.4 ± 2.1 |  |
| COC=O.S=[NH+][S-] | 52.3 ± 0.5 | 28.1 ± 0.5 |  |
| COC(=O)S.N=S | 60.3 ± 2.1 | 29.2 ± 2.1 |  |
| COC1(O)SN1S | 62.9 ± 0.5 | 34.7 ± 0.5 |  |
| C=O.O[C]SNS | 97.3 ± 0.5 | 72.4 ± 0.5 | loss of formaldehyde |